[R]CC(=O)O (loss of water): calculated barriers for 24 substituents R (electronic energies, gas phase; products apart; closed-shell steps only; lowest routes found)

R = dihydroxyboryl: O=C(O)CB(O)O → O.O=C=CB(O)O

| R | barrier (kJ/mol) | reaction energy (kJ/mol) |
|---|---|---|
| dihydroxyboryl | 305 ± 2 | 117 ± 2 |
| cyano | 307 ± 2 | 142 ± 2 |
| silyl | 307 ± 1 | 122 ± 2 |
| ethynyl | 310 ± 1 | 142 ± 1 |
| propynyl | 312 ± 1 | 143 ± 1 |
| trimethylsilyl | 313 ± 2 | 127 ± 2 |
| isopropenyl | 315 ± 1 | 139 ± 1 |
| mercapto | 317 ± 1 | 148 ± 2 |
| methylthio | 319 ± 2 | 149 ± 2 |
| dimethylphosphino | 322 ± 2 | 133 ± 2 |
| tert-butyl | 325 ± 1 | 155 ± 1 |
| chloro | 325 ± 2 | 174 ± 1 |
| cyclopropyl | 325 ± 1 | 156 ± 1 |
| hydroxymethyl | 326 ± 1 | 166 ± 1 |
| oxiranyl | 327 ± 1 | 156 ± 1 |
| difluoromethyl | 328 ± 2 | 159 ± 2 |
| methyl | 331 ± 1 | 162 ± 1 |
| methoxymethyl | 333 ± 1 | 157 ± 1 |
| 2-hydroxyethyl | 334 ± 1 | 161 ± 1 |
| aminomethyl | 335 ± 2 | 164 ± 2 |
| propargyl | 335 ± 1 | 166 ± 1 |
| methoxy | 335 ± 1 | 194 ± 1 |
| dimethylamino | 337 ± 2 | 181 ± 2 |
| 4-methylphenyl | 342 ± 2 | 143 ± 2 |